Isomers by computed energy, kcal/mol (gas phase, electronic energies; best shapes found; from a machine-learned potential)

| isomer | energy |
|---|---|
| CC1CB(O)SC1=S | 0.0 |
| C=C(C)C(=S)SBO | 25.4 ± 0.6 |
| CC1=C(SBO)SC1 | 33.1 ± 0.6 |
| CC1(CBO)SC1=S | 45.0 ± 0.6 |

| isomer | energy |
|---|---|
| C/C=C(\C)N1CC(C)=C1C | 0.0 |
| CC/C(C)=[N+]1\C=C(C)[C-]1C | 37.1 ± 0.7 |
| [CH2-]C1=C(C)C[NH+]1/C(C)=C/C | 49.0 ± 0.7 |

| isomer | energy |
|---|---|
| C#CC#CCCC(C)F | 0.0 |
| CC1(F)C=C=C=CCC1 | 3.0 ± 0.6 |
| C=C=C=C1C[C@@H]1[C@@H](C)F | 15.7 ± 0.6 |

| isomer | energy |
|---|---|
| BC1=C(CC)CO[SiH2]1 | 0.0 |
| [BH2-]=C1[SiH2][O+]=CC1CC | 40.8 ± 0.6 |
| [BH3-]C1=C(CC)C[O+]=[SiH]1 | 43.5 ± 0.6 |

| isomer | energy |
|---|---|
| C=C=COB1CCC1 | 0.0 |
| C=C=COBCC=C | 2.3 ± 0.6 |
| C=C=COBC1CC1 | 4.7 ± 0.6 |
| C=C/C=[O+]\[BH-]=C1CC1 | 40.1 ± 2.1 |
| C1=[O+][B-]2(C3CC3)CC12 | 50.8 ± 0.7 |

| isomer | energy |
|---|---|
| OC1([SiH3])CCNC1 | 0.0 |
| NC/C([SiH3])=C\CO | 8.4 ± 0.5 |
| NCC1([SiH3])CCO1 | 19.5 ± 0.5 |